Computed barriers for different R in [R]CC(=O)SC with formonitrile oxide (electronic energies, gas phase; relative to separate molecules; lowest routes found; ±3 kJ/mol)

R = carboxymethyl: C#[N+][O-].CSC(=O)CCC(=O)O → CS/C=N\OC(=O)CCC(=O)O

barrier, reaction energy (kJ/mol)
- cyano  75  -135
- 4-fluorophenyl  77  -136
- dimethylphosphino  78  -133
- trimethylsilyl  78  -138
- vinyl  80  -136
- carboxymethyl  83  -136
- methoxymethyl  85  -137
- hydroxymethyl  91  -139